[4+2] cycloaddition: 12 computed examples (electronic energies, gas phase; relative to separate molecules)

reaction energy, barrier in eV
C=C(O)C(=C)Br.N#C/N=C/CCl>>N#CN1CC(Br)=C(O)CC1CCl  -1.79 ± 0.04  0.47 ± 0.04
C=NC(O)=C=S.CC=C=C=CCl>>CC1C(=S)C(O)=NCC1=C=CCl  -3.17 ± 0.04  0.60 ± 0.04
C=N/C=C1/CO1.S=C1N2CC12S>>S[C@]12CN1[C@@]21CN=C[C@]2(CO2)S1  -1.82 ± 0.04  0.82 ± 0.04
CC#C/C=C\O.CCSC1=CS1>>CCS[C@]12S[C@H]1C(C)=C=C[C@@H]2O  -1.70 ± 0.04  0.84 ± 0.04
COC1=C(C)C1.O=C1C(F)=C1Cl>>CO[C@]12C[C@@]1(C)OC1=C(Cl)[C@]12F  -0.98 ± 0.04  0.96 ± 0.04
C/N=N/C1=CC1.O=C[C@@H]1[C@@H]2P[C@H]12>>CN1N=C2C[C@H]2O[C@H]1[C@H]1[C@H]2P[C@H]21  -0.93 ± 0.04  1.04 ± 0.04
C/C(Cl)=C/[SiH3].CCc1ncco1>>CC[C@]12N=C[C@H](O1)[C@H]([SiH3])[C@]2(C)Cl  -0.41 ± 0.04  1.04 ± 0.04
C=C/C=C\[SiH3].N=CSC1=CN1>>[SiH3][C@H]1C=CCN[C@@H]1SC1=CN1  -1.45 ± 0.03  1.16 ± 0.03
C=C(O)C(=O)Br.NOC(P)=C=S>>NO/C(P)=C1\OC(Br)=C(O)CS1  -0.66 ± 0.04  1.20 ± 0.04
C=C(O)C(=O)Br.NOC(P)=C=S>>NOC1(P)OC(Br)=C(O)CC1=S  -1.01 ± 0.04  1.28 ± 0.10
C=CC.S=C1SN=C1S>>CC1CSC2=C(S)N1S2  1.08 ± 0.03  1.55 ± 0.03
O=C(Cl)C1=NS1.O=C(O)C1=CN(O)O1>>OC1=C2ON(O)[C@H]2O[C@](Cl)(C2=NS2)O1  0.62 ± 0.04  1.64 ± 0.04